Calculated barriers (gas phase, electronic energies; closed-shell steps only)

Reactant: CC/C(Cl)=N/C(C)(C)C
Product: C/C=C(\Cl)NC(C)(C)C
Barrier: 284 ± 3 kJ/mol

Reactant: CC/C(Cl)=N/C(C)(C)C
Product: CC/C=N/C(C)(C)CCl
Barrier: 351 ± 3 kJ/mol

---

Reactant: C=C(C)/C(CC)=C(\[SiH3])C=O
Product: C=C(C)C(=C/C)/C([SiH3])=C\O
Barrier: 130 ± 3 kJ/mol

Reactant: C=C(C)/C(CC)=C(\[SiH3])C=O
Product: CCC1=C(C)CC1([SiH3])C=O
Barrier: 159 ± 3 kJ/mol

---

Reactant: O=C=C1SC1Cl
Product: O=C1S/C1=C/Cl
Barrier: 83 ± 9 kJ/mol

Reactant: O=C=C1SC1Cl
Product: O=C(Cl)C1=CS1
Barrier: 177 ± 2 kJ/mol

Reactant: O=C=C1SC1Cl
Product: O=C=C(Cl)C=S
Barrier: 206 ± 9 kJ/mol

Reactant: O=C=C1SC1Cl
Product: O=C=C=C(S)Cl
Barrier: 213 ± 9 kJ/mol

---

Reactant: C=C(C)C[SiH2]ON(C)CN
Product: C=C(C)CO[SiH2]N(C)CN
Barrier: 203 ± 9 kJ/mol

Reactant: C=C(C)C[SiH2]ON(C)CN
Product: C=C(C)C[SiH]1NCN(C)O1.[H][H]
Barrier: 205 ± 3 kJ/mol

Reactant: C=C(C)C[SiH2]ON(C)CN
Product: C=C(C)C[SiH2]O.C=NCN
Barrier: 245 ± 3 kJ/mol

Reactant: C=C(C)C[SiH2]ON(C)CN
Product: C/N=C/N.C=C(C)C[SiH2]O
Barrier: 251 ± 3 kJ/mol

Reactant: C=C(C)C[SiH2]ON(C)CN
Product: C/N=C\N.C=C(C)C[SiH2]O
Barrier: 258 ± 3 kJ/mol

Reactant: C=C(C)C[SiH2]ON(C)CN
Product: C=C(C)C[SiH2]ONC.C=N
Barrier: 264 ± 3 kJ/mol